Calculated reaction energies (gas phase, electronic energies; products apart; closed-shell steps only)

From NNC1NO1

| product | reaction energy (kcal/mol) |
|---|---|
| NNC(N)=O | -76.3 ± 0.3 |
| NN/C=N/O | -17.0 ± 0.3 |
| N/N=C\NO | -10.3 ± 0.3 |

From C=C(S)C(C)(SO)C(N)=O

| product | reaction energy (kcal/mol) |
|---|---|
| CC1(S)S(=O)C1(C)C(N)=O | 0.9 ± 0.7 |
| C=C1S[C@](N)(O)[C@@]1(C)SO | 16.0 ± 0.7 |
| C=C(S)[C@]1(C)SO[C@@]1(N)O | 22.3 ± 0.7 |
| C/C(SO)=C(/N)O.C=C=S | 44.8 ± 0.7 |
| C[C@]1(S)NC(=O)[C@]1(C)SO | 4.6 ± 0.7 |
| C/C(S)=C(/C)SO.N=C=O | 14.4 ± 0.7 |
| CC(=S)C(C)(SO)C(N)=O | -5.4 ± 0.7 |